[1,3] shift of a group: 4 computed examples (gas phase, no zero-point energy; closed-shell steps only; from a machine-learned potential)

(barrier; kcal/mol)
COOc1cccc(C)c1 | COC1C(=O)C=CC=C1C | 20 ± 2
O=C1OC=CC1Cl | O=C1C=CC(Cl)O1 | 44 ± 1
CC#CC(Cl)C1=NCNO1 | CC#CC(Cl)C(=O)N1CN1 | 47 ± 2
CSC1=NC(C)(SC)C=CC1 | CSC1=NC(C)=CC(SC)C1 | 52 ± 2